[R]CC#N with hydroxyborane (addition): calculated barriers against R (gas phase, electronic energies; relative to separate molecules; lowest routes found; ±0.5 kcal/mol)

R = chloro: BO.N#CCCl → BOC(=N)CCl

R,barrier / kcal/mol,reaction energy / kcal/mol
trifluoromethoxy,52,-9
hydroxymethyl,50,-1
dimethylphosphino,51,0
fluoromethyl,51,-3
isopropyl,51,-2
methylthio,51,-4
ethyl,51,-2
H,52,-2
cyclobutyl,51,-1
ethynyl,52,-5
chloro,52,-6